Lowest calculated barriers found (electronic energies, gas phase; relative to separate molecules; from a machine-learned potential, ±3 kJ/mol)

Reactions of CC(=O)O/C=C/C=O.F

| product | reaction energy (kJ/mol) | barrier (kJ/mol) | kind |
|---|---|---|---|
| CC(=O)OC(F)/C=C\O | -38 | 74 | addition |
| CC(=O)O/C=C/C(O)F | -25 | 155 | addition |
| CC(O)(F)O/C=C/C=O | +4 | 156 | addition |
| CC(=O)OC(F)CC=O | -60 | 183 | addition |
| CC(=O)OCC(F)C=O | -27 | 258 | addition |